Lowest calculated barriers found (electronic energies, gas phase; products apart; machine-learned potential)

From Nc1ccc(C(=O)CC(=O)O)cc1

| product | barrier (kcal/mol) | reaction energy (kcal/mol) | kind |
|---|---|---|---|
| C=C(O)c1ccc(N)cc1.O=C=O | 25 ± 1 | 9 ± 1 | loss of carbon dioxide |
| Nc1ccc(C(=O)C=C=O)cc1.O | 68 ± 1 | 32 ± 1 | loss of water |
| N=C1C=CC(C(=O)CC(=O)O)=CC1 | 91 ± 2 | 30 ± 1 |  |

From NC1=CC/C1=C\O

| product | barrier (kcal/mol) | reaction energy (kcal/mol) | kind |
|---|---|---|---|
| C=CC(N)=C=CO | 44 ± 1 | 7 ± 1 | ring opening |
| NC1=CCC1[C]O | 63 ± 1 | 44 ± 1 | [1,2] hydrogen shift |
| NC1=CCC1C=O | 71 ± 1 | -8 ± 1 |  |
| N=C1[C@H]2C[C@@]12CO | 81 ± 1 | 24 ± 1 |  |
| NC1=CC=C1CO | 87 ± 1 | 36 ± 1 | [1,3] hydrogen shift |
| N=C=CC/C=C\O | 89 ± 1 | 1 ± 1 |  |

From CC1(C)SN1CO

| product | barrier (kcal/mol) | reaction energy (kcal/mol) | kind |
|---|---|---|---|
| C=O.CC1(C)NS1 | 44 ± 1 | 17 ± 1 | loss of formaldehyde |
| CC(C)=S=NCO | 46 ± 1 | 15 ± 1 | ring opening |
| C=C(C)N(S)CO | 50 ± 1 | 1 ± 1 |  |
| C=NC(C)(C)SO | 54 ± 2 | -1 ± 1 |  |